Computed activation energies (electronic energies, gas phase; relative to separate molecules; closed-shell steps only)

BC[C@@]1(F)OCCC[C@@H]1C

| product | barrier (kcal/mol) |
|---|---|
| BF.C=C1OCCCC1C | 4.0 ± 0.7 |
| B/C=C1/OCCCC1C.F | 46.4 ± 0.7 |
| BCC(=O)C(C)CCCF | 78.0 ± 0.7 |
| BC.CC1=C(F)OCCC1 | 83.4 ± 0.8 |
| B/C=C(\F)OCCCCC | 97.5 ± 0.7 |

C=C(C)[C@@](C)(N)[C@](N)(O)NC

| product | barrier (kcal/mol) |
|---|---|
| C=C(C)C(C)(N)C(N)=O.CN | 35.1 ± 0.8 |
| C=C(C)C(C)(N)C(=N)NC.O | 37.8 ± 0.8 |
| CC(C)=C(C)N.CNC(N)=O | 41.3 ± 0.8 |
| C=C(C)C(C)(N)/C(N)=N/C.O | 48.8 ± 0.8 |
| C/N=C(/N)O.CC(C)=C(C)N | 50.2 ± 0.8 |
| CN[C@@](N)(O)[C@]1(C)NC1(C)C | 82.3 ± 0.8 |

C#CC(O)C#CN(C)SCBr

| product | barrier (kcal/mol) |
|---|---|
| C#CC(O)C=C=NC.S=CBr | 30.9 ± 0.8 |
| CN(C#CC1(O)C=C1)SCBr | 66.8 ± 0.8 |
| C#CC=O.C#CN(C)SCBr | 68.0 ± 0.8 |
| C=C1OC1C#CN(C)SCBr | 79.4 ± 0.8 |

CO/C=C/C(N)[O-]

| product | barrier (kcal/mol) |
|---|---|
| C=COC.N=C[O-] | 23.8 ± 0.5 |
| CO/C=C/C(=N)[O-].[H][H] | 31.9 ± 0.6 |
| CO/C=[C-]/C(N)O | 39.7 ± 0.5 |
| CO/[C-]=C/C=O.N | 39.9 ± 0.5 |

COC1CNC1.CSC(N)C#N

| product | barrier (kcal/mol) |
|---|---|
| COC1(N[C]C(N)SC)CNC1 | 89.7 ± 2.2 |

C=C(C)N=C=CC

| product | barrier (kcal/mol) |
|---|---|
| C/C=C1\CC(C)=N1 | 35.9 ± 0.5 |
| C=C=C.CCC#N | 53.2 ± 0.5 |
| CC#CN=C(C)C | 53.9 ± 0.5 |
| CC1=N[C]C(C)C1 | 54.0 ± 0.5 |
| CC1=CN=C(C)C1 | 65.8 ± 0.5 |
| C#C/N=C(/C)CC | 87.1 ± 2.1 |

C=C(C(C)ON)N(C)O

| product | barrier (kcal/mol) |
|---|---|
| C=NC(=C)C(C)ON.O | 56.4 ± 0.6 |

C=C=NC(=O)C(C)=C(N)N

| product | barrier (kcal/mol) |
|---|---|
| C=C=N/C(O)=C(\C)C(=N)N | 8.6 ± 0.7 |
| C=C=N.CC(=C=O)C(=N)N | 35.3 ± 0.7 |
| C=C=N/C([O-])=C(/C)C(=N)[NH3+] | 52.2 ± 0.7 |
| C=C=NC(=O)C(C)C(=N)N | 76.2 ± 0.7 |
| C=C=NC1(O)NC(N)=C1C | 76.2 ± 0.7 |

COCC[Si](C)(O)C#N

| product | barrier (kcal/mol) |
|---|---|
| C.COCC[Si](=O)C#N | 73.8 ± 0.7 |
| C=COC.C[SiH](O)C#N | 75.1 ± 0.7 |
| C=O.CC[Si](C)(O)C#N | 92.2 ± 2.1 |
| C.COC/C=[Si](/O)C#N | 97.4 ± 0.6 |
| C.C[Si](O)(C#N)CC=O | 103.4 ± 0.6 |
| COC[Si](C)(O)CC#N | 106.7 ± 0.6 |

CC1=C(C#CF)NO1

| product | barrier (kcal/mol) |
|---|---|
| CC(=O)C(=N)C#CF | 19.6 ± 0.6 |
| C=C1ONC1=C=CF | 43.7 ± 0.6 |

C[BH2-]OC(=[NH2+])CC(=O)OC

| product | barrier (kcal/mol) |
|---|---|
| CBOC(N)CC(=O)OC | 23.6 ± 0.7 |
| BOC(C)(N)CC(=O)OC | 45.9 ± 0.7 |

C#C/C(O)=C\F.Cc1ncoc1C

| product | barrier (kcal/mol) |
|---|---|
| C#C[C@@](O)(CF)[C@@]1(C)N=COC1=C | 41.6 ± 0.9 |
| CC1=NCOC1(C)C#C/C(O)=C\F | 44.0 ± 0.9 |
| C#C/C(O)=C(\F)C1(C)OCN=C1C | 46.6 ± 0.9 |